Lowest calculated barriers found (electronic energies, gas phase; reactants and products apart; closed-shell steps only; machine-learned potential)

reactant: C=C1OCS1.COC1=C2CC21
product: CO[C@@]1(C[C@@H]2OCS2)C2=C[C@@H]21
reaction energy: -17 ± 1 kcal/mol
barrier: 24 ± 1 kcal/mol

reactant: C=C1OCS1.COC1=C2CC21
product: CO[C@@]1([C@]2(C)OCS2)C2=C[C@@H]21
reaction energy: -20 ± 1 kcal/mol
barrier: 32 ± 1 kcal/mol

reactant: C=C1OCS1.COC1=C2CC21
product: C=C=O.COC1=CCC12CS2
reaction energy: -67 ± 1 kcal/mol
barrier: 38 ± 1 kcal/mol

reactant: C=C1OC1BN.CCNSCO
product: CCNSCOC[C@@H]1O[C@H]1BN
reaction energy: -18 ± 1 kcal/mol
barrier: 68 ± 1 kcal/mol

reactant: CP(C)C(=O)F.C[C@@H]1N[C@]1(F)Br
product: C[C@@H]1N([C@](O)(F)P(C)C)[C@]1(F)Br
reaction energy: -2 ± 1 kcal/mol
barrier: 39 ± 1 kcal/mol

reactant: CP(C)C(=O)F.C[C@@H]1N[C@]1(F)Br
product: CPC.C[C@@H]1N(C(=O)F)[C@]1(F)Br
reaction energy: +4 ± 1 kcal/mol
barrier: 69 ± 1 kcal/mol

reactant: CCO/C(O)=C\NC
product: CCO.CNC=C=O
reaction energy: +18 ± 1 kcal/mol
barrier: 46 ± 1 kcal/mol

reactant: C=C(ON)/C(=C\O)N(C)CO
product: C/C(ON)=C(\C=O)N(C)CO
reaction energy: -7 ± 1 kcal/mol
barrier: 25 ± 1 kcal/mol

reactant: C=C(ON)/C(=C\O)N(C)CO
product: CN1COC(C)(ON)/C1=C\O
reaction energy: -12 ± 1 kcal/mol
barrier: 52 ± 1 kcal/mol

reactant: C=C(ON)/C(=C\O)N(C)CO
product: C=C(ON)/C(CO)=N/C.C=O
reaction energy: +21 ± 1 kcal/mol
barrier: 53 ± 1 kcal/mol

reactant: CCC(=S)C(=O)SC
product: C=S.CCC(S)=C=O
reaction energy: +42 ± 1 kcal/mol
barrier: 47 ± 1 kcal/mol

reactant: CCC(=S)C(=O)SC
product: C=[S+]/C(O)=C(\[S-])CC
reaction energy: +43 ± 1 kcal/mol
barrier: 48 ± 1 kcal/mol

reactant: CCC(=S)C(=O)SC
product: C/C=C(\S)C(=O)SC
reaction energy: +1 ± 1 kcal/mol
barrier: 63 ± 1 kcal/mol

reactant: CCC(=S)C(=O)SC
product: CCC(=S)C(=S)OC
reaction energy: +15 ± 1 kcal/mol
barrier: 65 ± 1 kcal/mol

reactant: CCC(=S)C(=O)SC
product: C=C.CSC(=O)C=S
reaction energy: +34 ± 1 kcal/mol
barrier: 67 ± 2 kcal/mol

reactant: O=C1OCCN=NC1O
product: N=NCCOC(=O)C=O
reaction energy: +1 ± 1 kcal/mol
barrier: 45 ± 1 kcal/mol

reactant: O=C1OCCN=NC1O
product: O=C/N=N\CCO[C]O
reaction energy: +45 ± 1 kcal/mol
barrier: 57 ± 1 kcal/mol

reactant: O=C1OCCN=NC1O
product: C=C/N=N\C(O)C(=O)O
reaction energy: +1 ± 1 kcal/mol
barrier: 61 ± 1 kcal/mol

reactant: O=C1OCCN=NC1O
product: O[C@@]12OCCN=N[C@H]1O2
reaction energy: +51 ± 1 kcal/mol
barrier: 65 ± 1 kcal/mol

reactant: O=C1OCCN=NC1O
product: OC1=C(O)OCCN=N1
reaction energy: +9 ± 1 kcal/mol
barrier: 72 ± 1 kcal/mol

reactant: O=C1OCCN=NC1O
product: O=CC/N=N\C(O)C=O
reaction energy: +18 ± 1 kcal/mol
barrier: 85 ± 1 kcal/mol

reactant: C#C/C(=N\CC)C(=C)C
product: C=C=C(/N=C\C)C(=C)C
reaction energy: +1 ± 1 kcal/mol
barrier: 41 ± 1 kcal/mol

reactant: C#C/C(=N\CC)C(=C)C
product: C=NC(=C=CC)C(=C)C
reaction energy: +2 ± 1 kcal/mol
barrier: 76 ± 1 kcal/mol

reactant: C#C/C(=N\CC)C(=C)C
product: C=C1C=C(C)/C1=N/CC
reaction energy: -7 ± 1 kcal/mol
barrier: 76 ± 2 kcal/mol

reactant: C#C/C(=N\CC)C(=C)C
product: C=C(C)C1=NCCC1=C
reaction energy: -33 ± 1 kcal/mol
barrier: 80 ± 1 kcal/mol